[1,3] shift of a group, calculated (gas phase, electronic energies; closed-shell steps only)

barrier, reaction energy in kJ/mol
COP(=O)(C/C=C/CF)OC | C=CC(F)CP(=O)(OC)OC | 261 ± 3 | -2 ± 3
CN(O)C(=S)C=O | C/N=C(\C=O)SO | 283 ± 9 | -41 ± 2
C/C=C/COS(C)(=O)=O | C=CC(C)OS(C)(=O)=O | 144 ± 3 | -2 ± 3
O=C=C(Cl)C1(O)CN1 | O=C1NCC(O)=C1Cl | 75 ± 2 | -237 ± 2
CC(=O)N/C=C/COO | C=CC(NC(C)=O)OO | 201 ± 3 | -5 ± 3
C=C1C2=CCOC1CO2 | C1=C2COCC=C2OC1 | 195 ± 8 | -216 ± 2
CC1(N=S)CCCO1 | CC1=NSOCCC1 | 205 ± 9 | -54 ± 9
CO/C(F)=C(\Br)C(C)N | C[C@H](N)[C@@](C)(Br)C(=O)F | 227 ± 9 | -153 ± 3
CB(C)C(F)(Cl)C=S | CB(C)S/C=C(/F)Cl | 64 ± 2 | -78 ± 2
COCC(=O)C#CN | COCC#CC(N)=O | 269 ± 2 | -65 ± 2
BC1CC1=N | BNC1=CC1 | 94 ± 1 | -57 ± 1
C=C(SCC)N(C)C | C=C([S-])[N+](C)(C)CC | 274 ± 2 | 78 ± 2
CCC(Br)=C=COC | CC/C(Br)=C(/C)C=O | 273 ± 2 | -145 ± 2
CCC(C)C(=N)OCO | CCC(C)C(=O)NCO | 224 ± 3 | -53 ± 3
N#CCC(=O)C=C1C=CC(=[N+]([O-])[O-])C=C1 | N#CCC1(C=C=O)C=CC(=[N+]([O-])[O-])C=C1 | 261 ± 4 | 167 ± 4